Loss of ethylene, calculated (gas phase, no zero-point energy; products apart; closed-shell steps only; machine-learned potential)

(barrier, reaction energy; kJ/mol)
C=C(OCC)N(C)CCCO | C=C.CC(=O)N(C)CCCO | 189 ± 3 | -22 ± 3
CCCN=N | C=C.C=NN | 211 ± 2 | +103 ± 1
CCCC(O)=C(F)F | C=C.C=C(O)C(F)F | 236 ± 3 | +81 ± 2
C/C=C(/CCC)C(=O)OCC | C=C.C=C(CC)C(=O)OCC | 248 ± 2 | +110 ± 2
CCC1OCC1=C=O | C=C.O=CC1=COC1 | 279 ± 1 | +100 ± 1
CCOC(C)(Cl)SCC | C=C.CCSC(C)(O)Cl | 296 ± 3 | +75 ± 3
CCOC(F)OCN | C=C.NCOC(O)F | 304 ± 2 | +76 ± 2
C=C[C@H](F)[C@@H](C)CCN | C/C(=C\F)CCN.C=C | 322 ± 9 | +103 ± 3
CCSC(N)COC | C=C.COCC(N)S | 329 ± 2 | +97 ± 2
CCOC(C)(Cl)SCC | C=C.CCOC(C)(S)Cl | 331 ± 3 | +107 ± 3